Easiest reactions found, calculated (gas phase, no zero-point energy; relative to separate molecules; machine-learned potential, ±0.6 kcal/mol)

product, reaction energy, barrier (kcal/mol)

Start: CC(=O)/C(S)=C\CN
CC1(O)S/C1=C/CN	+13.3	30.0
CC(=O)/C([S-])=C\C[NH3+]	+15.4	46.3  ([1,5] hydrogen shift)
CC(=O)C(=S)CCN	-4.9	57.6  ([1,3] hydrogen shift)
CC([O-])/C(S)=C\C=[NH2+]	+46.2	57.9  ([1,4] hydrogen shift)

Start: CN(C)SC#N.FC1N=CNO1
CN(C)SC(=N)N1C=NOC1F	-21.0	32.5  (addition)